Calculated reactions, lowest barriers found (gas phase, no zero-point energy; products apart, ions in contact; closed-shell steps only)

**CN/C=C(/CS)N(C)OC**

| product | barrier (kcal/mol) | reaction energy (kcal/mol) |
|---|---|---|
| C/N=C(/C=N/C)CS.CO | 20.6 ± 0.7 | -23.2 ± 0.7 |
| C/N=C/C(CS)=N\C.CO | 24.2 ± 0.7 | -21.2 ± 0.7 |
| C/N=C(\CS)CNC.C=O | 26.8 ± 0.7 | -19.6 ± 0.7 |
| C/N=C(/CS)CNC.C=O | 31.6 ± 0.7 | -19.3 ± 0.7 |
| CN[C@H]1SC[C@@H]1N(C)OC | 46.2 ± 0.7 | -1.4 ± 0.7 |

---

**CC(C)N(C#CCl)C=S**

| product | barrier (kcal/mol) | reaction energy (kcal/mol) |
|---|---|---|
| C=CC.S=CN=C=CCl | 55.1 ± 0.6 | 20.1 ± 0.6 |
| C=CC.S/C=N\C#CCl | 55.5 ± 0.6 | 28.0 ± 0.6 |
| CCC.S=C=NC#CCl | 75.2 ± 2.1 | 11.1 ± 0.6 |

---

**CC1=NCC(F)(Cl)C(=N)C1**

| product | barrier (kcal/mol) | reaction energy (kcal/mol) |
|---|---|---|
| CC1=NCC(F)(Cl)C(N)=C1 | 64.3 ± 0.7 | -4.2 ± 0.7 |
| C=C1CC(=N)C(F)(Cl)CN1 | 68.2 ± 0.7 | 6.6 ± 0.7 |
| C=NC1(C)C/C(=C(\F)Cl)N1 | 73.5 ± 0.7 | 37.2 ± 0.7 |
| C[C@]12C[C@@]1(N)[C@@](F)(Cl)C=N2 | 79.4 ± 0.7 | 14.8 ± 0.7 |
| C[C@]12C[C@@]1(N)[C@](F)(Cl)C=N2 | 79.9 ± 0.7 | 15.2 ± 0.7 |
| C/C(CC#N)=N/CC(F)Cl | 99.9 ± 0.7 | 6.7 ± 0.7 |
| CC(C)=NCC(F)(Cl)C#N | 104.2 ± 0.7 | 12.7 ± 0.7 |

---

**CN1C=C(Cl)N=C(Cl)C1**

| product | barrier (kcal/mol) | reaction energy (kcal/mol) |
|---|---|---|
| C[N+]1=CC(Cl)N=C(Cl)[CH-]1 | 40.9 ± 0.7 | 7.3 ± 0.6 |
| CC1(Cl)CN=CC(Cl)=N1 | 57.9 ± 0.6 | -9.9 ± 0.7 |
| C=[N+]1[CH-]C(Cl)=NC(Cl)C1 | 63.8 ± 0.7 | 16.1 ± 0.6 |
| C[n+]1ccnc(Cl)c1.[Cl-] | 76.1 ± 0.6 | 5.9 ± 0.6 |